Calculated reactions, lowest barriers found (electronic energies, gas phase; reactants and products apart; closed-shell steps only; machine-learned potential)

# COc1ccnc(C(=O)O)n1
→ COC1=N/C(=C(/[O-])O)[NH+]=C=C1: Ea = 372 ± 3 kJ/mol, ΔE = 170 ± 3 kJ/mol  ([1,2] hydrogen shift)
→ C=O.O=C(O)C1N=C=CC=N1: Ea = 518 ± 4 kJ/mol, ΔE = 387 ± 3 kJ/mol  (loss of formaldehyde)

* * *

# C[C@@H](C[C@H](C)O)N=O
→ C=CCC(C)N=O.O: Ea = 309 ± 2 kJ/mol, ΔE = 67 ± 2 kJ/mol  (loss of water)

* * *

# C=CC/C=C(/C)C(C)=C1CC1
→ C=CCC1CC(=C)C(C)=C1C: Ea = 184 ± 2 kJ/mol, ΔE = -169 ± 2 kJ/mol  ([1,5] shift of a group)
→ C=C/C=C(C)\C(C)=C/CC=C: Ea = 330 ± 2 kJ/mol, ΔE = -82 ± 2 kJ/mol

* * *

# CS(=O)(=O)c1ccnc(C#N)n1
→ C=S(=O)(O)c1ccnc(C#N)n1: Ea = 265 ± 4 kJ/mol, ΔE = 188 ± 4 kJ/mol  ([1,3] hydrogen shift)

* * *

# C=C(C)/C=C/NC(N)CC
→ C=C(C)/C=C/N.CCC=N: Ea = 271 ± 3 kJ/mol, ΔE = 71 ± 3 kJ/mol
→ C=C(C)C/C=N/C(N)CC: Ea = 288 ± 3 kJ/mol, ΔE = 3 ± 3 kJ/mol  ([1,3] hydrogen shift)

* * *

# O[C@H]1[C@@H]([SiH3])[C@H]1Cl
→ Cl.O=C/C=C\[SiH3]: Ea = 148 ± 2 kJ/mol, ΔE = -11 ± 2 kJ/mol  (loss of hydrogen chloride)
→ OC([SiH3])/C=C\Cl: Ea = 234 ± 9 kJ/mol, ΔE = -16 ± 2 kJ/mol

* * *

# CCN1NC[C@H](C)[C@@H]1C
→ CCN1[NH2+]CC(C)[C-]1C: Ea = 322 ± 3 kJ/mol, ΔE = 307 ± 3 kJ/mol  (hydrogen shift)
→ C/C=N\[C@@H](C)[C@@H](C)CN: Ea = 341 ± 3 kJ/mol, ΔE = -49 ± 3 kJ/mol

* * *

# Cc1nccc(Br)n1
→ C=C1N=C(Br)C=CN1: Ea = 312 ± 2 kJ/mol, ΔE = 95 ± 2 kJ/mol  ([1,3] hydrogen shift)
→ BrC1=NC2CN2C=C1: Ea = 371 ± 9 kJ/mol, ΔE = 204 ± 2 kJ/mol
→ C=C=N/C=C\C(=N)Br: Ea = 400 ± 2 kJ/mol, ΔE = 229 ± 2 kJ/mol
→ CC1=NC=C=C(Br)N1: Ea = 525 ± 2 kJ/mol, ΔE = 237 ± 2 kJ/mol

* * *

# C[C@@H](Cl)[C@@](O)(F)O[C@H](C)N
→ C[C@@H](Cl)C(=O)O[C@H](C)N.F: Ea = 115 ± 3 kJ/mol, ΔE = 5 ± 3 kJ/mol  (loss of hydrogen fluoride)
→ CC(Cl)C(=O)F.CC(N)O: Ea = 191 ± 3 kJ/mol, ΔE = 48 ± 3 kJ/mol
→ C[C@H](N)O[C@@H](C)C(=O)F.Cl: Ea = 248 ± 3 kJ/mol, ΔE = 44 ± 3 kJ/mol  (loss of hydrogen chloride)
→ C=C[C@@](O)(F)O[C@H](C)N.Cl: Ea = 278 ± 3 kJ/mol, ΔE = 106 ± 3 kJ/mol  (loss of hydrogen chloride)
→ C[C@H](N)O[C@](O)(F)CCCl: Ea = 340 ± 3 kJ/mol, ΔE = 13 ± 3 kJ/mol

* * *

# O=CCC(=S)Cl.S=C1CC=NN1
→ OC(CC(=S)Cl)SC1=NN=CC1: Ea = 32 ± 4 kJ/mol, ΔE = -39 ± 4 kJ/mol  (addition)
→ O=C/C=C(\Cl)SC1CC(=S)NN1: Ea = 107 ± 4 kJ/mol, ΔE = -17 ± 4 kJ/mol  (addition)
→ O=CCC(S)(Cl)n1ccc(=S)[nH]1: Ea = 118 ± 4 kJ/mol, ΔE = -46 ± 4 kJ/mol  (addition)
→ Cl.O=CCC(=S)N1N=CCC1=S: Ea = 139 ± 4 kJ/mol, ΔE = -25 ± 4 kJ/mol
→ O=CC[C@H](Cl)S[C@@H]1CC(=S)N=N1: Ea = 182 ± 4 kJ/mol, ΔE = 9 ± 4 kJ/mol  (addition)

* * *

# CCC(C)(C)C(=O)CC(C)O
→ C=C(O)C(C)(C)CC.CC=O: Ea = 178 ± 2 kJ/mol, ΔE = 114 ± 2 kJ/mol  (loss of acetaldehyde)
→ C/C=C/C(=O)C(C)(C)CC.O: Ea = 265 ± 2 kJ/mol, ΔE = 60 ± 2 kJ/mol  (loss of water)
→ C.CCC(C)(C)C(=O)CC=O: Ea = 393 ± 2 kJ/mol, ΔE = 65 ± 2 kJ/mol  (loss of methane)
→ CC1CO1.CCC(C)(C)[C]O: Ea = 505 ± 2 kJ/mol, ΔE = 402 ± 2 kJ/mol

* * *

# CCOC1CCSC1
→ C=C.OC1CCSC1: Ea = 295 ± 2 kJ/mol, ΔE = 78 ± 2 kJ/mol  (loss of ethylene)